[1,3] hydrogen shift, calculated barrier (gas phase, no zero-point energy; closed-shell steps only; ±0.6 kcal/mol)

barrier in kcal/mol
Cc1ccc(C(=C=O)CN)cc1>>Cc1ccc(/C(C=O)=C\N)cc1  48
CS(=O)(=O)CC(N)=C=O>>C=S(=O)(O)CC(N)=C=O  62
CC(=C=O)C(C)C>>CC(C)=C(C)C=O  66
C/C(N)=C(/C(=O)O)N(C)C>>CC(=N)C(C(=O)O)N(C)C  65
CC(=O)C(=O)C(=O)CCl>>CC(=O)C(=O)/C(O)=C\Cl  68
CP(C)C(=O)C(=O)CN>>CP(C)C(=O)/C(O)=C\N  74
C#CC(=O)C(=O)CC(C)=O>>C#CC(=O)C(=O)CC(=C)O  72
CC(=C=O)CO>>C=C(C=O)CO  74
O=C(S)C(=O)CCl>>O=C(S)/C(O)=C\Cl  72
O=C=C(Cl)CF>>O=C/C(Cl)=C/F  59
Cc1[nH]c(=O)sc1C>>Cc1nc(O)sc1C  50